Loss of propene: 9 computed examples (electronic energies, gas phase; products apart; closed-shell steps only; ±0.6 kcal/mol)

(reaction energy, barrier; kcal/mol)
C#CC(O)(F)CC=C | C#CC(=O)F.C=CC | 8.4 | 42.5
C=CCO/C=C\N=C | C=CC.C=NC=C=O | 7.3 | 49.7
CCCO/C=C(\O)C=S | C=CC.O=CC(O)C=S | 21.5 | 51.7
CO/C=C/NC(C)C | C=CC.COCC=N | 18.8 | 57.9
C/C(=N\N(C)C(C)C)ON | C/N=N/C(C)ON.C=CC | 28.9 | 60.8
C=C=C(C(=C)O)C(C)C | C=C(O)C#CC.C=CC | 26.2 | 62.9
CC(C)OC1(C)CNC1 | C=CC.CC1(O)CNC1 | 16.8 | 68.2
CC(C)OCNO | C=CC.OCNO | 15.7 | 68.7
CBOCCC | C=CC.CBO | 14.0 | 71.1